Easiest reactions found, calculated (gas phase, no zero-point energy; products apart; from a machine-learned potential, ±0.7 kcal/mol)

{
 "reactant": "CSC[Si@H](C)[C@@]1(C)CCO1",
 "reactions_kcal_mol": [
  {
   "product": "CSC[Si@]1(C)OCC[C@H]1C",
   "reaction_energy": -57,
   "barrier": 43
  },
  {
   "product": "C=C(CCO)[SiH](C)CSC",
   "reaction_energy": -9,
   "barrier": 56
  },
  {
   "product": "C=C(C)[SiH](C)CSC.C=O",
   "reaction_energy": 9,
   "barrier": 58,
   "type": "retro-[2+2] cycloaddition"
  },
  {
   "product": "C=C.CSC[SiH](C)C(C)=O",
   "reaction_energy": 7,
   "barrier": 65,
   "type": "retro-[2+2] cycloaddition"
  },
  {
   "product": "CSC[SiH](C)/C(C)=C\\CO",
   "reaction_energy": -10,
   "barrier": 90
  }
 ]
}